Calculated reactions, lowest barriers found (gas phase, electronic energies; relative to separate molecules; products apart, ions in contact; closed-shell steps only)

product, barrier, reaction energy (kcal/mol)

From N[C@]1(N=C=S)[C@@H]2C[C@@H]21
N#C[S-].[NH2+]=C1[C@H]2C[C@@H]12	26 ± 1	15 ± 1
N=C(N=C=S)C1CC1	40 ± 1	-27 ± 1
C=C/C=C(/N)N=C=S	71 ± 2	-31 ± 1


From CCC(Cl)=C=O.NC([SiH3])CO
CC/C(Cl)=C/O.N=C([SiH3])CO	22 ± 1	-9 ± 1
CC[C@@](Cl)(C=O)[SiH2][C@@H](N)CO	25 ± 1	-35 ± 1
CC[C@@]([SiH3])(Cl)C(=O)[C@H](N)CO	42 ± 1	-39 ± 1


From C#CC(C)(F)Cl.C=NC(C)CBr
C/C(CBr)=N\C/C=C/C(C)(F)Cl	29 ± 1	-46 ± 1
C/C(CBr)=N/C/C=C/C(C)(F)Cl	33 ± 1	-44 ± 1


From C1=NC2=C(C1)C2.NC1=C(N=O)C1
N[C@@]12C[C@]1(N=O)[C@H]1C[C@@]23CC3=N1	7 ± 1	-56 ± 1


From C[C@]1(F)[C@H](Br)CC[C@@H]1Cl
CC1=C(Cl)CCC1Br.F	56 ± 1	8 ± 1
CC1=C(Br)CCC1Cl.F	56 ± 1	10 ± 1
C=C1[C@H](Br)CC[C@@H]1Cl.F	57 ± 1	16 ± 1
Br.C[C@]1(F)C=CC[C@@H]1Cl	58 ± 1	19 ± 1
C[C@@]1(F)C=CC[C@H]1Br.Cl	61 ± 1	17 ± 1


From CO[C@@H](C)C1=CN[C@@H]1C
C/C=C(/C=N)C(C)OC	30 ± 1	-16 ± 1
C/C=C(\C=N)C(C)OC	34 ± 1	-18 ± 1


From CCC[O-]
[CH2-]CCO	24 ± 1	23 ± 1
C[CH-]CO	40 ± 1	25 ± 1
CC[CH-]O	58 ± 1	33 ± 2
C1CO1.[CH3-]	70 ± 1	66 ± 1


From [O-]Cc1cccs1
OCc1[c-]ccs1	20 ± 1	12 ± 1
[S-]/C=C\C=C1/CO1	39 ± 1	22 ± 1
O[CH-]c1cccs1	49 ± 1	13 ± 1


From CC(C)C[O-]
[CH2-]C(C)CO	23 ± 1	22 ± 1
C[C-](C)CO	40 ± 1	24 ± 1
C=CC.C[O-]	55 ± 1	22 ± 1
CC(C)[CH-]O	58 ± 1	35 ± 1


From NC(=O)C[O-]
N=C([O-])CO	1 ± 1	-11 ± 1
NC([O-])C=O	31 ± 1	16 ± 1
N=C(O)C[O-]	48 ± 1	14 ± 1
N/C([O-])=C\O	51 ± 1	17 ± 1
N=C=O.[CH2-]O	61 ± 2	59 ± 2


From [O-]CCF
CC=O.[F-]	28 ± 1	-24 ± 1
OC[CH-]F	40 ± 1	24 ± 1
C1CO1.[F-]	55 ± 1	8 ± 1
C=CO.[F-]	55 ± 1	-5 ± 1
C=C[O-].F	57 ± 1	-37 ± 1


From [O-]CCc1ccccc1
OCCc1[c-]cccc1	13 ± 1	12 ± 1
OC[CH-]c1ccccc1	30 ± 1	1 ± 1
O[CH-]Cc1ccccc1	58 ± 1	34 ± 1
C1CO1.[c-]1ccccc1	66 ± 1	60 ± 1
C1=CC2C=C[C-]1CCO2	67 ± 1	63 ± 1
OCCc1c[c-]ccc1	68 ± 1	22 ± 1
O=CC[C-]1C=CCC=C1	70 ± 1	20 ± 1